Reactions found by calculation (electronic energies, gas phase; relative to separate molecules; products apart, ions in contact; closed-shell steps only)

CC(=O)[B:1]1O[CH2:2]1.CC1(Cl)[CH2:3][O:4]1>>CC(=O)[B:1]1O[CH2:2][CH2:3]C(C)(Cl)[O:4]1
broken B1–C2, C3–O4; formed B1–O4, C2–C3
energy change -109 ± 1 kcal/mol   barrier 20 ± 1 kcal/mol

* * *

C=CN1C[C:1](N)([NH:2][S:3]C)[CH2:4]1>>C=C[N+](C[C:1](N)=[NH:2])=[CH2:4].C[S-:3]
broken C1–C4, N2–S3
energy change 39 ± 2 kcal/mol   barrier 56 ± 2 kcal/mol

C=CN1C[C:1]([NH2:2])([NH:3]SC)C1>>C=CN1C[C:1](=[NH:2])C1.CS[NH2:3]
broken C1–N3, N2–H4; formed N3–H4
energy change 19 ± 1 kcal/mol   barrier 60 ± 1 kcal/mol

CSNC1([NH2:3])CN([CH:2]=[CH2:1])C1>>CSNC12CN(C1)[CH:2]([CH3:1])[NH:3]2
broken N3–H4; formed C1–H4, C2–N3
energy change 3 ± 1 kcal/mol   barrier 66 ± 1 kcal/mol

* * *

CC(=[CH2:1])[CH:2](N)[S:3]C1=[N:4]CNC1>>C/C([CH2:1][N:4]1CNCC1=[S:3])=[CH:2]\N
broken C2–S3; formed C1–N4
energy change -10 ± 1 kcal/mol   barrier 24 ± 1 kcal/mol

C=C(C)C(N)SC1=[N:1][CH2:2][NH:3]C1>>C=C(C)C(N)SC(C[N:3]=[CH2:2])=[NH:1]
broken N1–C2, N3–H4; formed N1–H4
energy change 12 ± 1 kcal/mol   barrier 70 ± 1 kcal/mol

C=C(C)C(N)SC1=NC[NH:1][CH2:2]1>>C=C(C)C(N)SC1=NC[NH2+:1][CH-:2]1
broken C2–H3; formed N1–H3
energy change 40 ± 1 kcal/mol   barrier 72 ± 1 kcal/mol

C=C(C)C(N)S[C:1]1=NC[NH:2][CH2:3]1>>C=C(C)C(N)S/[CH:1]=N/C[N:2]=[CH2:3]
broken C1–C3, N2–H4; formed C1–H4
energy change 19 ± 1 kcal/mol   barrier 82 ± 2 kcal/mol

C=C(C)C(N)SC1=N[CH2:1][NH:2][CH2:3]1>>C=C(C)C(N)S/C(N=[CH2:1])=[CH:3]/[NH2:2]
broken C1–N2, C3–H4; formed N2–H4
energy change 12 ± 1 kcal/mol   barrier 94 ± 1 kcal/mol

* * *

CCC(/N=C(/C(O)P)[NH2:2])=[CH2:1]>>CC/C(=N/C(C(O)P)=[NH:2])[CH3:1]
broken N2–H3; formed C1–H3
energy change 0 ± 1 kcal/mol   barrier 31 ± 1 kcal/mol

* * *

CN1C(C)(C)C[O:1][O:2][C:3]1(O)[OH:4]>>CN(C(C)(C)C[OH+:1][O-:2])[C:3](O)=[O:4]
broken O2–C3, O4–H5; formed O1–H5
energy change 28 ± 1 kcal/mol   barrier 33 ± 1 kcal/mol

CN1C(C)(C)COO[C:1]1([OH:2])[OH:3]>>CN1C(C)(C)COO[C:1]1=[O:3].[OH2:2]
broken C1–O2, O3–H4; formed O2–H4
energy change -5 ± 1 kcal/mol   barrier 34 ± 1 kcal/mol

CC1(C)COO[C:2](O)([OH:3])[N:1]1C>>CC(C)(COO[C:2](O)=[O:3])[NH:1]C
broken N1–C2, O3–H4; formed N1–H4
energy change -3 ± 1 kcal/mol   barrier 37 ± 1 kcal/mol

CN1C(C)(C)CO[O:1][C:2]1(O)[OH:3]>>CN(C(C)(C)CO[OH:1])[C:2](O)=[O:3]
broken O1–C2, O3–H4; formed O1–H4
energy change -8 ± 1 kcal/mol   barrier 38 ± 1 kcal/mol

CN1C(C)(C)[CH2:1][O:2][O:3]C1(O)O>>CN(C(C)(C)[CH:1]=[O:2])C(O)(O)[OH:3]
broken C1–H4, O2–O3; formed O3–H4
energy change -54 ± 1 kcal/mol   barrier 49 ± 2 kcal/mol

* * *

NC([NH:2]N=[CH2:1])[N:3]=[O:4]>>NC1[N:2]=N[CH2:1][O:4][NH:3]1
broken N2–H5; formed C1–O4, N3–H5
energy change -12 ± 1 kcal/mol   barrier 41 ± 1 kcal/mol

C=N[NH:1][CH:2](N)[N:3]=O>>C=N/[N:1]=[CH:2]/N.O=[NH:3]
broken N1–H4, C2–N3; formed N3–H4
energy change 12 ± 2 kcal/mol   barrier 42 ± 2 kcal/mol

C=N[NH:1]C(N=O)[NH2:2]>>C=N[N-:1]C(N=O)[NH3+:2]
broken N1–H3; formed N2–H3
energy change 42 ± 1 kcal/mol   barrier 48 ± 1 kcal/mol

O=N[CH:3]([NH:2]N=[CH2:1])[NH2:4]>>N([CH3:1])=[NH:2].O=N[CH:3]=[NH:4]
broken N2–C3, N4–H5; formed C1–H5
energy change 24 ± 1 kcal/mol   barrier 50 ± 1 kcal/mol

N[CH:3](N=[O:4])N[N:2]=[CH2:1]>>N[C:3]1=N[O:4][CH2:1][NH:2]N1
broken C3–H5; formed C1–O4, N2–H5
energy change -30 ± 1 kcal/mol   barrier 52 ± 1 kcal/mol

* * *

CN1CO[C:1]([OH:2])([F:3])C1>>CN1CO[C:1](=[O:2])C1.[FH:3]
broken C1–F3, O2–H4; formed F3–H4
energy change 1 ± 1 kcal/mol   barrier 33 ± 1 kcal/mol

CN1C[O:1][C:2](F)([OH:3])C1>>CN(C[OH:1])C[C:2](F)=[O:3]
broken O1–C2, O3–H4; formed O1–H4
energy change -1 ± 1 kcal/mol   barrier 44 ± 1 kcal/mol

CN1CO[C:1](O)([F:2])[CH2:3]1>>CN1CO[C:1](O)=[CH:3]1.[FH:2]
broken C1–F2, C3–H4; formed F2–H4
energy change 29 ± 1 kcal/mol   barrier 49 ± 1 kcal/mol

CN1CO[C:1](F)([OH:2])[CH2:3]1>>CN1CO[C:1](F)=[CH:3]1.[OH2:2]
broken C1–O2, C3–H4; formed O2–H4
energy change 35 ± 1 kcal/mol   barrier 81 ± 1 kcal/mol

CN1CO[C:1](F)([OH:2])[CH2:3]1>>CN(CO[C:1](F)=[O:2])[CH3:3]
broken C1–C3, O2–H4; formed C3–H4
energy change -5 ± 1 kcal/mol   barrier 82 ± 1 kcal/mol

* * *

CC1=C(C=O)[CH2:1][CH:2]=C1>>CC1=C[CH2:2][CH:1]=C1C=O
broken C1–H3; formed C2–H3
energy change 2 ± 1 kcal/mol   barrier 30 ± 1 kcal/mol

CC1=[C:1](C=O)[CH2:2]C=C1>>CC1=CC=[CH:2][CH:1]1C=O
broken C2–H3; formed C1–H3
energy change 6 ± 1 kcal/mol   barrier 34 ± 1 kcal/mol

O=[CH:3][C:2]1=C([CH3:1])C=CC1>>O=[CH:3][CH:2]1CC=CC1=[CH2:1]
broken C1–H4, C3–H5; formed C2–H5, C3–H4
energy change 8 ± 1 kcal/mol   barrier 86 ± 1 kcal/mol